Computed reactions, easiest found (electronic energies, gas phase; products apart; machine-learned potential, ±0.5 kcal/mol)

# CNC(=O)C(Cl)Br

| product | barrier (kcal/mol) | reaction energy (kcal/mol) |
|---|---|---|
| C/N=C(/O)C(Cl)Br | 49.2 | +16.7 |
| C/N=C1\OC1Br.Cl | 56.7 | +55.5 |
| CN/C(O)=C(\Cl)Br | 60.0 | +22.4 |
| C[NH2+]/C([O-])=C(\Cl)Br | 74.4 | +40.8 |
| COC(=N)C(Cl)Br | 74.8 | +17.4 |
| CN=C=O.ClCBr | 83.6 | +17.0 |
| C=N.O[C]C(Cl)Br | 106.0 | +89.8 |